Isomers, calculated energies in kJ/mol (gas phase, no zero-point energy; best shapes found; ±2 kJ/mol)

| isomer | energy |
|---|---|
| CC(=O)ONCF | 0 |
| CC(=O)OCNF | 47 |
| C=C(O)ONCF | 115 |